Reactions found by calculation (electronic energies, gas phase; reactants and products apart)

reactant: C1=N[PH:4]C(=[S:3])C1.C[C:1]1=[CH:2]C(=N)O1
product: C[C:1]1([S:3]C2=[P:4]N=CC2)OC(=N)[CH2:2]1
bonds: broken P4-H5; formed C1-S3, C2-H5
reaction energy: -38.7 ± 0.8 kcal/mol
barrier: 12.3 ± 0.8 kcal/mol

reactant: N=C1OC([CH3:1])=[CH:2]1.S=C1C[CH:3]=[N:4]P1
product: N=C1OC(=[CH2:1])[C@H:2]1[C@H:3]1CC(=S)P[NH:4]1
bonds: broken C1-H5; formed C2-C3, H5-N4
reaction energy: -25.4 ± 0.9 kcal/mol
barrier: 26.4 ± 0.8 kcal/mol

reactant: C[C:1]1=[CH:2]C(=N)O1.S=C1P[N:4]=C[CH2:3]1
product: C[C@H:1]1OC(=N)[C@@H:2]1[n:4]1c[cH:3]c(=S)[pH]1
bonds: broken C3-H5; formed C1-H5, C2-N4
reaction energy: -36.7 ± 0.9 kcal/mol
barrier: 35.1 ± 0.9 kcal/mol

---

reactant: CC/C=C(\O)C(C)C(=[O:1])[SH:2]
product: CC/C=C(\O)C(C)C([OH:1])=[S:2]
bonds: broken S2-H3; formed O1-H3
reaction energy: 4.4 ± 0.7 kcal/mol
barrier: 34.4 ± 0.7 kcal/mol

reactant: CC(C(=O)S)/C(=C/[CH2:2][CH3:1])[OH:3]
product: CC(C(=O)S)C(C=[CH2:2])=[O:3].[CH4:1]
bonds: broken C1-C2, O3-H4; formed C1-H4
reaction energy: 13.5 ± 0.7 kcal/mol
barrier: 66.3 ± 0.7 kcal/mol

reactant: CC/C=C(\O)[CH:1](C)[C:2](=O)[SH:3]
product: CC/C=C(\O)[CH2:1]C.O=[C:2]=[S:3]
bonds: broken C1-C2, S3-H4; formed C1-H4
reaction energy: -4.6 ± 0.7 kcal/mol
barrier: 72.2 ± 0.7 kcal/mol

---

reactant: C=CNC(C)N[C:1]1=C[CH2:2]1
product: C=CNC(C)N[C:1]C=[CH2:2]
bonds: broken C1-C2
reaction energy: 3.3 ± 0.6 kcal/mol
barrier: 40.9 ± 0.6 kcal/mol

reactant: C=C[NH:1][CH:2](C)[NH:3]C1=[CH:4]C1
product: C1C(=[NH:3])[CH2:4]1.C=C/[N:1]=[CH:2]/C
bonds: broken N1-H5, C2-N3; formed C4-H5
reaction energy: 3.5 ± 0.6 kcal/mol
barrier: 41.5 ± 0.6 kcal/mol

reactant: C[CH:3]([NH:2]C=[CH2:1])[NH:4]C1=CC1
product: C([CH3:1])=[NH:2].C/[CH:3]=[N:4]/C1=CC1
bonds: broken N2-C3, N4-H5; formed C1-H5
reaction energy: 15.2 ± 0.6 kcal/mol
barrier: 52.3 ± 0.6 kcal/mol

reactant: C=C[NH:1][CH:2](C)[NH:3]C1=CC1
product: C1=C([NH2:3])C1.C=C/[N:1]=[CH:2]/C
bonds: broken N1-H4, C2-N3; formed N3-H4
reaction energy: 16.6 ± 0.6 kcal/mol
barrier: 61.9 ± 0.8 kcal/mol

reactant: C=CNC(C)[NH:1][C:2]1=C[CH2:3]1
product: C=CNC(C)[N:1]=[C:2]=C[CH3:3]
bonds: broken N1-H4, C2-C3; formed C3-H4
reaction energy: -27.0 ± 0.6 kcal/mol
barrier: 77.2 ± 0.6 kcal/mol

---

reactant: CCN(CF)[CH:1]1C=C[CH2:2]1
product: CCN(CF)/[CH:1]=C/C=[CH2:2]
bonds: broken C1-C2
reaction energy: -16.2 ± 0.6 kcal/mol
barrier: 24.7 ± 0.6 kcal/mol

reactant: C[CH2:1][N:2](CF)[CH:3]1C=[CH:4]C1
product: C/[CH:1]=[N:2]/CF.C1=[CH:3]C[CH2:4]1
bonds: broken C1-H5, N2-C3; formed C4-H5
reaction energy: 14.4 ± 0.6 kcal/mol
barrier: 57.6 ± 0.6 kcal/mol

---

reactant: COC1=[C:1](O)C(C)(F)[O:2][NH:3]1
product: COC([C@@:1]1(O)[C@@](C)(F)[O:2]1)=[NH:3]
bonds: broken O2-N3; formed C1-O2
reaction energy: -34.0 ± 0.7 kcal/mol
barrier: 28.9 ± 2.1 kcal/mol

reactant: COC1=C(O)[C:1](C)([F:2])O[NH:3]1
product: COc1c(O)[c:1](C)o[n:3]1.[FH:2]
bonds: broken C1-F2, N3-H4; formed F2-H4
reaction energy: -15.6 ± 0.7 kcal/mol
barrier: 32.4 ± 0.7 kcal/mol

reactant: CC1(F)ONC([O:2][CH3:1])=[C:3]1O
product: C[C@]1(F)ONC(=[O:2])[C@:3]1(O)[CH3:1]
bonds: broken C1-O2; formed C1-C3
reaction energy: -36.3 ± 0.7 kcal/mol
barrier: 49.7 ± 2.1 kcal/mol

reactant: COC1=C(O)[C:1](F)([CH3:2])O[NH:3]1
product: COc1c(O)[c:1](F)o[n:3]1.[CH4:2]
bonds: broken C1-C2, N3-H4; formed C2-H4
reaction energy: 2.0 ± 0.7 kcal/mol
barrier: 74.9 ± 0.7 kcal/mol

---

reactant: C[C@@H]1C[BH2-:1][N+]2=[C:2]1[C@](C)(O)CC2
product: C[C@@H]1C[BH:1]N2CC[C@@](C)(O)[C@@H:2]12
bonds: broken B1-H3; formed C2-H3
reaction energy: -21.6 ± 0.8 kcal/mol
barrier: 40.7 ± 0.8 kcal/mol

reactant: C[C@@]1(O)CC[N+:2]2=C1[C@H:1](C)C[BH2-]2
product: CC1(O)CC[NH+:2]2[BH2-]C[C:1](C)=C12
bonds: broken C1-H3; formed N2-H3
reaction energy: 9.0 ± 0.8 kcal/mol
barrier: 75.1 ± 0.8 kcal/mol

reactant: C[C@@H]1C[BH2-][N+]2=C1[C@:2](C)([OH:3])[CH2:1]C2
product: CC1C[BH2-][N+](C[CH3:1])=C1[C:2](C)=[O:3]
bonds: broken C1-C2, O3-H4; formed C1-H4
reaction energy: 7.9 ± 0.8 kcal/mol
barrier: 86.2 ± 0.8 kcal/mol

reactant: C[C@@H]1C[BH2-][N+]2=C1[C@@:2](O)([CH3:3])[CH2:1]C2
product: CC1C[BH2-][N+](C[CH3:1])=C1[C:2](O)=[CH2:3]
bonds: broken C1-C2, C3-H4; formed C1-H4
reaction energy: 16.7 ± 0.8 kcal/mol
barrier: 109.9 ± 0.8 kcal/mol

---

reactant: C[C@@H]1[NH:1][C@@:2]1(CO)[SH:3]
product: CC([NH2:1])[C:2](CO)=[S:3]
bonds: broken N1-C2, S3-H4; formed N1-H4
reaction energy: -12.2 ± 0.5 kcal/mol
barrier: 33.9 ± 0.5 kcal/mol

reactant: C[C@@H:1]1[NH:2][C@@:3]1(CO)[SH:4]
product: C[CH:1]([C:3](CO)=[NH:2])[SH:4]
bonds: broken C1-N2, C3-S4; formed C1-S4
reaction energy: -15.2 ± 0.5 kcal/mol
barrier: 59.3 ± 2.1 kcal/mol

reactant: C[C@@H]1[NH:1][C@:2]1(S)[CH2:3]O
product: CC([NH2:1])/[C:2](S)=[CH:3]\O
bonds: broken N1-C2, C3-H4; formed N1-H4
reaction energy: -15.0 ± 0.5 kcal/mol
barrier: 74.7 ± 0.5 kcal/mol

reactant: OC[C@]1(S)[C@H:2]([CH3:1])[NH:3]1
product: OCC(S)([CH:2]=[CH2:1])[NH2:3]
bonds: broken C1-H4, C2-N3; formed N3-H4
reaction energy: -7.7 ± 0.5 kcal/mol
barrier: 76.0 ± 0.5 kcal/mol

reactant: C[C@@H]1[NH:1][C@:2]1(S)[CH2:3][OH:4]
product: C[C@@H]1[NH:1][CH2:3][C@:2]1(S)[OH:4]
bonds: broken N1-C2, C3-O4; formed N1-C3, C2-O4
reaction energy: -1.9 ± 0.5 kcal/mol
barrier: 83.7 ± 0.5 kcal/mol

---

reactant: C#CC(C)(C)C([NH2:1])=[S:2]
product: C#CC(C)(C)C(=[NH:1])[SH:2]
bonds: broken N1-H3; formed S2-H3
reaction energy: 12.7 ± 0.6 kcal/mol
barrier: 39.0 ± 0.6 kcal/mol

reactant: C[C:2](C)(C#[CH:1])[C:3](=S)[NH2:4]
product: C[C:2](C)=C=[CH2:1].S=[C:3]=[NH:4]
bonds: broken C2-C3, N4-H5; formed C1-H5
reaction energy: 15.4 ± 0.6 kcal/mol
barrier: 54.2 ± 0.6 kcal/mol

reactant: C#C[C:1](C)(C)[C:2](=S)[NH2:3]
product: C#C[CH:1](C)C.S=[C:2]=[NH:3]
bonds: broken C1-C2, N3-H4; formed C1-H4
reaction energy: 17.7 ± 0.6 kcal/mol
barrier: 91.8 ± 0.6 kcal/mol